Isomers, calculated energies in eV (gas phase, no zero-point energy; best shapes found)

N=CC(=C=O)SN < NC1NSC1=C=O < N/C=[NH+]\SC#C[O-]
0.00, 0.93 ± 0.02, 1.15 ± 0.02

N#CCc1ccc[nH]c1=O < N#CCc1cccnc1O < N=C1Cc2cccnc2O1
0.00, 0.03 ± 0.03, 0.14 ± 0.03

C=Cc1cccnc1CC#N < C=CC1=CC=CN/C1=C/C#N < C=CC1=CCC=N/C1=C\C#N < N#C/C=C1/N=CC=CC12CC2 < N#CCC1=NC2C=CC1=CC2
0.00, 0.66 ± 0.03, 1.09 ± 0.03, 1.33 ± 0.03, 3.39 ± 0.03

N#Cc1cccnc1C(=O)N=[N+]=[N-] < N#Cc1cccnc1-c1nnno1 < N#CC1(N=[N+]=[N-])C=CC=NC1=C=O
0.00, 0.62 ± 0.04, 2.20 ± 0.04

CN(C)c1cccnc1C(=O)N=[N+]=[N-] < CN(C)c1cccnc1-c1nnno1 < CN(C)C1(N=[N+]=[N-])C=CC=NC1=C=O
0.00, 0.50 ± 0.04, 1.80 ± 0.04

O=C1CCOC(=O)S1 < C=CC(=O)SC(=O)O < O=C1CCOC(=S)O1 < O=C1OCC=C(O)S1 < O=CCC(=O)SC=O < O=C=CCOC(=O)S < O=C=CCOC(O)=S
0.00, 0.48 ± 0.02, 0.55 ± 0.02, 0.71 ± 0.02, 0.84 ± 0.02, 0.90 ± 0.02, 1.19 ± 0.02